Easiest reactions found, calculated (gas phase, no zero-point energy; products apart; closed-shell steps only; from a machine-learned potential)

product, reaction energy, barrier (kcal/mol)

C[C@@H]1O[C@H](O)CCS1
CC(O)SCCC=O	+9.4 ± 0.6	53.3 ± 0.6
CCSC(C)OC=O	-1.3 ± 0.6	87.3 ± 0.6

---

[CH2+]/C(C)=C\[C@@H]1C[C@@H]1C
[CH2+]/C(C)=C\C1CCC1	+9.9 ± 0.3	40.8 ± 0.3
C=C(C)C[C@@H]1C[C@@H]1[CH2+]	+12.5 ± 0.3	45.8 ± 0.3
C[C+](C)[C@@H]1[C@H]2[C@@H](C)[C@@H]12	+23.2 ± 0.3	65.9 ± 0.3

---

CCC1SCC1=O
C=C.OC1=CSC1	+44.2 ± 0.5	66.2 ± 0.6
CCC(=S)C(C)=O	+0.2 ± 0.5	74.7 ± 2.1
C/C=C\SCC=O	+10.2 ± 0.5	78.6 ± 0.5
CCC1SC=C1O	+15.3 ± 0.5	79.9 ± 0.5
CCC1=C(O)CS1	+14.0 ± 0.5	82.1 ± 0.5
CC1CSCC1=O	-13.6 ± 0.5	84.2 ± 0.5

---

NC(=O)NC(F)F
N/C(O)=N\C(F)F	+11.6 ± 0.5	45.2 ± 0.5
N=C(O)NC(F)F	+16.2 ± 0.5	48.1 ± 0.5
[NH3+]/C([O-])=N/C(F)F	+30.9 ± 0.5	49.5 ± 0.5
N=C=O.NC(F)F	+19.0 ± 0.5	55.0 ± 0.5
F.NC(=O)/N=C/F	+18.9 ± 0.5	56.7 ± 0.5